Easiest reactions found, calculated (electronic energies, gas phase; relative to separate molecules; closed-shell steps only; from a machine-learned potential)

reaction, reaction energy, barrier (kJ/mol)
C/N=C1\NCC2=NSC1N2>>C/N=C1C=[NH+]/C(=N\[S-])CN/1  -18 ± 9  75 ± 3
C/N=C1\NCC2=NSC1N2>>C/N=C1/[C@H]2N[C@]3(CN13)NS2  +84 ± 3  252 ± 3
C=NOC(C)N.CC/C(S)=C\N>>CCC(=S)[C@H](N)CNO[C@@H](C)N  -54 ± 4  93 ± 4
CC(C)(C)N1CC2C[O+]2C1=O>>CC1(C)C[N+]1(C=O)CC1CO1  +69 ± 3  349 ± 3